[1,3] shift of a group: 8 computed examples (gas phase, electronic energies; closed-shell steps only)

(barrier; kcal/mol)
C=C1OC1(CC)CO | CCC1(CO)CC1=O | 31 ± 2
C[BH-]([N+]#CC(C)C#N)C1(O)CO1 | CB/N=C(\[C@H](C)C#N)[C@@]1(O)CO1 | 38 ± 1
C/C(=C/Cl)OC=O | CC(=O)C(Cl)C=O | 51 ± 1
COC1=CC(O)CS1 | COC(=S)[C@H]1C[C@H]1O | 62 ± 2
CC(=O)C(F)C=O | CC(=O)O/C=C/F | 51 ± 1
CC(C)C(=[NH2+])CC(=O)O | CC(C)C(N)(O)CC#[O+] | 49 ± 1
C[C@H]1OC(=C=S)[C@@H]1O | CC1O/C(=C\O)C1=S | 57 ± 2
O=C(Br)O/C=N/C1CO1 | O=C(Br)OC1N=CCO1 | 39 ± 1